Calculated reaction path (gas phase, no zero-point energy; ±0.6 kcal/mol)

C=CCC(=C)B(C)CC → C=CC/C=C\B(C)CC

Reactant (Å):
C 1.917 -0.752 -1.371
C 1.355 0.297 -1.970
C -0.113 0.620 -1.971
C -0.929 -0.218 -1.020
C -1.885 -1.023 -1.509
B -0.699 -0.093 0.527
C -1.162 -1.221 1.516
C -0.009 1.192 1.121
C 0.857 0.971 2.365
H 2.984 -0.914 -1.420
H 1.329 -1.481 -0.828
H 1.989 0.986 -2.517
H -0.495 0.519 -2.992
H -0.228 1.678 -1.714
H -2.504 -1.631 -0.862
H -2.093 -1.082 -2.572
H -1.857 -1.951 1.106
H -1.572 -0.817 2.443
H -0.261 -1.772 1.813
H 0.561 1.739 0.370
H -0.848 1.852 1.389
H 1.693 0.309 2.139
H 0.288 0.517 3.175
H 1.271 1.908 2.737

Transition state (Å), 51 kcal/mol above it:
C 1.350 -0.630 -0.657
C 1.249 0.074 -1.798
C -0.148 0.594 -2.100
C -1.031 -0.127 -1.104
C -2.330 -0.403 -1.217
B -0.063 -0.402 0.332
C -0.525 -1.603 1.281
C 0.076 1.057 1.011
C 1.190 1.103 2.055
H 2.254 -1.121 -0.324
H -0.002 -1.021 -0.812
H 2.072 0.295 -2.465
H -0.433 0.407 -3.137
H -0.183 1.676 -1.942
H -2.833 -1.005 -0.470
H -2.931 -0.022 -2.035
H -0.659 -2.553 0.759
H -1.473 -1.367 1.772
H 0.202 -1.779 2.078
H 0.248 1.839 0.268
H -0.883 1.284 1.486
H 2.161 0.894 1.602
H 1.027 0.364 2.840
H 1.253 2.082 2.531

Product (Å), at +2 kcal/mol:
C 1.300 -0.307 -0.625
C 1.136 -0.166 -1.945
C -0.216 0.002 -2.596
C -1.306 -0.481 -1.696
C -2.077 0.313 -0.951
B 0.227 -0.318 0.522
C -0.244 -1.686 1.147
C -0.010 1.022 1.331
C 1.093 1.152 2.398
H 2.332 -0.395 -0.284
H -1.421 -1.556 -1.613
H 1.994 -0.144 -2.607
H -0.239 -0.550 -3.538
H -0.376 1.054 -2.846
H -2.824 -0.090 -0.281
H -1.983 1.391 -1.000
H -0.278 -2.513 0.440
H -1.198 -1.617 1.670
H 0.505 -1.956 1.903
H 0.028 1.897 0.679
H -0.982 1.024 1.830
H 2.085 1.140 1.945
H 1.047 0.334 3.117
H 0.998 2.085 2.953

Changing bonds at start, saddle and product (Å; atoms numbered as listed): C1-H11 1.08, 1.42, 3.15; C4-B6 1.57, 1.75, 2.70; C1-B6 3.30, 1.74, 1.57; C4-H11 2.59, 1.39, 1.08